Loss of methanethiol, calculated (gas phase, no zero-point energy; products apart; closed-shell steps only; from a machine-learned potential, ±0.03 eV)

reaction energy in eV
- CS/C(O)=N/C(C)CO → CC(CO)N=C=O.CS: 0.13
- CS[C@@]1(Cl)C=N[C@H](C)N=C1F → CS.Cc1ncc(Cl)c(F)n1: -0.35
- CS[C@@]1(O)CC=C(F)C[C@@H]1C → CC1CC(F)=CCC1=O.CS: 0.50
- CS[C@@]1(Br)C[C@H](C)C=C1C → CC1=CC(C)=C(Br)C1.CS: 0.86
- CCC(CC)(SC)C(C)C → C/C=C(/CC)C(C)C.CS: 0.84
- COC(S)CC=C(C)C → CC(C)=CCC=O.CS: 0.28